Easiest reactions found, calculated (gas phase, electronic energies; relative to separate molecules; products apart, ions in contact; closed-shell steps only)

From C=NC[SiH2]N.CC1(O)CN1F
1. C=NC(C)=O.C=NC[SiH2]N.F; Ea = 51 ± 3 kJ/mol, reaction energy -231 ± 3 kJ/mol
2. C=NC[SiH2]N.CN1CC1=O.F; Ea = 184 ± 3 kJ/mol, reaction energy -117 ± 3 kJ/mol

---

From CN(C)CC(C(N)=O)C(=O)[O-]
1. CN(C)CC(C(=N)[O-])C(=O)O; Ea = 108 ± 3 kJ/mol, reaction energy +88 ± 3 kJ/mol
2. CN(C)C/C(C(=O)O)=C(/N)[O-]; Ea = 202 ± 3 kJ/mol, reaction energy +27 ± 3 kJ/mol
3. CN(C)C/C=C(\[O-])OC(N)=O; Ea = 224 ± 3 kJ/mol, reaction energy +90 ± 3 kJ/mol

---

From CC(C=O)C(=O)[O-]
1. C/C(=C\[O-])C(=O)O; Ea = 162 ± 1 kJ/mol, reaction energy +8 ± 1 kJ/mol
2. C/C=C(/[O-])OC=O; Ea = 163 ± 1 kJ/mol, reaction energy +78 ± 1 kJ/mol
3. C/C(=C/[O-])C(=O)O; Ea = 179 ± 1 kJ/mol, reaction energy -25 ± 1 kJ/mol
4. CC1=C([O-])OC1O; Ea = 264 ± 1 kJ/mol, reaction energy +160 ± 1 kJ/mol

---

From Cc1ccc(C(C)C(=O)[O-])cc1
1. C/C(=C(/[O-])O)c1ccc(C)cc1; Ea = 204 ± 2 kJ/mol, reaction energy +51 ± 2 kJ/mol
2. C/C(=C(\[O-])O)c1ccc(C)cc1; Ea = 222 ± 2 kJ/mol, reaction energy +57 ± 2 kJ/mol

---

From CS(=O)(=O)CC([SiH3])C(=O)[O-]
1. CS(=O)(=O)C/C=C(\[O-])O[SiH3]; Ea = 67 ± 3 kJ/mol, reaction energy +33 ± 3 kJ/mol
2. CS(=O)([O-])=CC([SiH3])C(=O)O; Ea = 101 ± 3 kJ/mol, reaction energy +92 ± 3 kJ/mol
3. CS(=O)[O-].O=C1OCC1[SiH3]; Ea = 186 ± 3 kJ/mol, reaction energy +120 ± 3 kJ/mol
4. CS(=O)(=O)C/C([SiH3])=C(\[O-])O; Ea = 226 ± 3 kJ/mol, reaction energy +37 ± 3 kJ/mol
5. C=S(=O)(O)CC([SiH3])C(=O)[O-]; Ea = 286 ± 3 kJ/mol, reaction energy +217 ± 3 kJ/mol

---

From C=C[C@](O)(F)[C@@H](C)N
1. C=CC(=O)C(C)N.F; Ea = 177 ± 2 kJ/mol, reaction energy +45 ± 2 kJ/mol
2. C=C/C(O)=C(/C)N.F; Ea = 256 ± 2 kJ/mol, reaction energy +72 ± 2 kJ/mol
3. C/C=C(/O)F.CC=N; Ea = 263 ± 2 kJ/mol, reaction energy +107 ± 2 kJ/mol
4. C[C@H]1N[C@H](C)C1(O)F; Ea = 330 ± 2 kJ/mol, reaction energy +37 ± 2 kJ/mol
5. C=C.CC(N)C(=O)F; Ea = 350 ± 2 kJ/mol, reaction energy +47 ± 2 kJ/mol
6. C=CC(=O)F.CCN; Ea = 367 ± 2 kJ/mol, reaction energy +43 ± 2 kJ/mol
7. C=CC(O)F.CC=N; Ea = 450 ± 2 kJ/mol, reaction energy +109 ± 2 kJ/mol

---

From CP[C@@]1(F)[C@@H](F)C[C@H]1N
1. C/P=C1\[C@@H](F)C[C@H]1N.F; Ea = 246 ± 3 kJ/mol, reaction energy +62 ± 3 kJ/mol
2. C/P=C1/[C@@H](F)C[C@H]1N.F; Ea = 254 ± 3 kJ/mol, reaction energy +67 ± 3 kJ/mol
3. C[PH](F)=C1C(N)CC1F; Ea = 276 ± 3 kJ/mol, reaction energy -6 ± 3 kJ/mol
4. CPC1=C(N)CC1F.F; Ea = 286 ± 3 kJ/mol, reaction energy +28 ± 3 kJ/mol
5. CPC1=C(F)CC1N.F; Ea = 294 ± 3 kJ/mol, reaction energy +68 ± 3 kJ/mol
6. CP[C@@]1(F)C=C[C@H]1N.F; Ea = 297 ± 3 kJ/mol, reaction energy +84 ± 3 kJ/mol
7. CP[C@](F)(C=N)[C@H](C)F; Ea = 386 ± 3 kJ/mol, reaction energy -12 ± 3 kJ/mol

---

From CCC(C(=O)[O-])c1ccncc1
1. CC/C(=C(\[O-])O)c1ccncc1; Ea = 186 ± 4 kJ/mol, reaction energy +39 ± 4 kJ/mol
2. [CH2-]C(C(=O)OC)c1ccncc1; Ea = 447 ± 4 kJ/mol, reaction energy +296 ± 4 kJ/mol